Lowest calculated barriers found (electronic energies, gas phase; products apart; closed-shell steps only)

# C/C=C/C1CCCSN1C

| product | reaction energy (kcal/mol) | barrier (kcal/mol) | kind |
|---|---|---|---|
| C/C=C/C(CCCS)=N/C | 1 ± 1 | 73 ± 2 |  |
| C=C/C=C\CCCSNC | 15 ± 1 | 82 ± 1 |  |

# C=C(C)C(Cl)(CC)N=O

| product | reaction energy (kcal/mol) | barrier (kcal/mol) | kind |
|---|---|---|---|
| CC/C(Cl)=C(\C)CN=O | -1 ± 1 | 22 ± 1 | [1,3] shift of a group |
| C=C.C=C(C)/C(Cl)=N\O | 13 ± 1 | 50 ± 1 | loss of ethylene |
| C=C(C)/C(=C\C)N=O.Cl | 12 ± 1 | 60 ± 1 | loss of hydrogen chloride |
| C=C.CC(C)=C(Cl)N=O | 21 ± 1 | 61 ± 1 | loss of ethylene |

# CN[C@@H](O)[C@H](C)CN(C)N

| product | reaction energy (kcal/mol) | barrier (kcal/mol) | kind |
|---|---|---|---|
| CC(C=O)CN(C)N.CN | 14 ± 1 | 45 ± 1 | loss of methylamine |
| C=NC[C@@H](C)[C@H](O)NC.N | -11 ± 1 | 73 ± 1 | loss of ammonia |
| CCCN(C)N.CNC=O | -1 ± 1 | 83 ± 1 |  |
| [CH2-]N(C)[NH2+][C@@H](C)[C@H](O)NC | 73 ± 1 | 104 ± 1 | [1,3] shift of a group |